Isomers, calculated energies in eV (gas phase, no zero-point energy; best shapes found; from a machine-learned potential, ±0.03 eV)

isomer,energy
C=NS/C(CC)=N\O,0.00
CC/C(=N/C)SN=O,0.27
C=NC1(CC)SN1O,0.72
CCC1(N=O)SN1C,1.15

isomer,energy
NPC1N=C(O)C=C1P,0.00
NPC1=CN=C(O)C1P,0.17
NPC#CC(P)C(N)=O,0.74
N=C(O)C(P)C1=CP1N,1.13
N=C(O)C(P)C#CPN,1.26

isomer,energy
C/C=N/C(C)(O)COC=O,0.00
C/C(CO)=N\C(C)OC=O,0.01
C/C=N/C(C)(CO)OC=O,0.16

isomer,energy
C[C@@H](O)[C@H](N)OC=S,0.00
N[C@@H]1O[C@H](S)C[C@H]1O,0.03
C[C@H]1O[C@H](S)O[C@H]1N,0.08
C[C@H]1OSCO[C@H]1N,0.81

isomer,energy
C=CC1=C(C=C)C(Cl)OC1,0.00
C#CC1=C(CC)COC1Cl,0.67
C=C=C1/C(=C\C)COC1Cl,0.78

isomer,energy
CC1=C[C@@H](Br)C[C@H]1C,0.00
C[C@@H]1CC=C[C@]1(C)Br,0.05
C/C=C(C)/C=C(\C)Br,0.82
CC(C)=C(C)/C=C/Br,0.83